Calculated reactions, lowest barriers found (electronic energies, gas phase; products apart; ±0.6 kcal/mol)

product, barrier, reaction energy (kcal/mol)

Reactions of CCNC(=O)B(C)O
CCNB(C)O.[C-]#[O+]	33.1	-7.4
C=C.CB(O)C(=N)O	66.6	33.3
CCOC(=N)B(C)O	73.3	15.2
CBO.CCN=C=O	79.6	26.4
C=C.CB(O)C(N)=O	93.3	22.7